Computed reactions, easiest found (electronic energies, gas phase; relative to separate molecules; products apart, ions in contact; closed-shell steps only; from a machine-learned potential, ±0.02 eV)

**OCCCBr.S**
- O.SCCCBr: activation energy 2.75 eV, reaction energy -0.38 eV

**OCCBr.S**
- O.SCCBr: activation energy 2.96 eV, reaction energy -0.36 eV

**C#CCC(C)Br.S**
- C=C(S)CC(C)Br: activation energy 2.18 eV, reaction energy -1.49 eV  (addition)
- CC(Br)C/C=C/S: activation energy 2.37 eV, reaction energy -1.42 eV  (addition)

**BO.CC(Br)C(=O)O**
- C[C@@H](Br)[C@H](O)OBO: activation energy 0.83 eV, reaction energy -1.65 eV  (addition)
- C[C@@H](Br)[C@]1(O)O[BH2-][OH+]1: activation energy 0.93 eV, reaction energy 0.64 eV  ([2+2] cycloaddition)
- CC(Br)C=O.OBO: activation energy 1.05 eV, reaction energy -1.19 eV
- BOC(O)(O)C(C)Br: activation energy 1.79 eV, reaction energy 0.06 eV  (addition)
- O=C(O)C(Br)CBO.[H][H]: activation energy 1.90 eV, reaction energy 0.10 eV
- BOC(=O)C(C)Br.O: activation energy 1.95 eV, reaction energy 0.31 eV
- CC(Br)(BO)C(=O)O.[H][H]: activation energy 2.18 eV, reaction energy -0.06 eV

**BO.O=[N+]([O-])CCBr**
- B[O-].O=[N+](O)CCBr: activation energy 1.87 eV, reaction energy 1.47 eV  (hydrogen transfer between molecules)

**BO.C#CCC(C)Br**
- C=C(BO)CC(C)Br: activation energy 0.71 eV, reaction energy -2.13 eV  (addition)
- C#C[C@@H](BO)[C@H](C)Br.[H][H]: activation energy 2.00 eV, reaction energy 0.11 eV
- BOC(=C)CC(C)Br: activation energy 2.64 eV, reaction energy -1.25 eV  (addition)
- B/C(=C/O)CC(C)Br: activation energy 2.98 eV, reaction energy -0.33 eV